Calculated reactions, lowest barriers found (electronic energies, gas phase; reactants and products apart; from a machine-learned potential)

reaction, barrier, reaction energy (kcal/mol)
C=CC1=NOC1.FSC1=CC1Br>>F/[S+]=C1\[C@H](Br)[C@H]1C/C=C1\CO[N-]1,18.1 ± 2.2,6.9 ± 2.2
C=CC1=NOC1.FSC1=CC1Br>>C=CC1=CON1[C@H]1[C@H](Br)[C@@H]1SF,28.8 ± 0.9,-26.9 ± 0.8
C=CC1=NOC1.FSC1=CC1Br>>C[C@H](C1=NOC1)[C@@]1(SF)C=C1Br,38.3 ± 0.8,-17.8 ± 0.8
CBC1=C=C(CC)CNC1C>>C=C(C#CBC)CC.CC=N,27.0 ± 0.8,3.5 ± 0.8
CBC1=C=C(CC)CNC1C>>C=N[C@H](C)[C@H](BC)C#CCC,39.1 ± 0.8,-2.3 ± 0.8
CBC1=C=C(CC)CNC1C>>CBC#CC(CC)C/N=C/C,39.4 ± 0.8,-14.5 ± 0.8